Lowest calculated barriers found (gas phase, electronic energies; reactants and products apart; machine-learned potential, ±0.8 kcal/mol)

NC(=O)[C@H]1C=C(Cl)[C@H](CO)C1
→ C=O.NC(=O)C1CC=C(Cl)C1: barrier 47.0 kcal/mol, energy change 20.9 kcal/mol  (loss of formaldehyde)
→ N=C(O)[C@H]1C=C(Cl)[C@H](CO)C1: barrier 49.0 kcal/mol, energy change 12.8 kcal/mol  ([1,3] hydrogen shift)
→ N=C=O.OC[C@@H]1CC=C[C@@H]1Cl: barrier 68.7 kcal/mol, energy change 16.2 kcal/mol  (loss of isocyanic acid)
→ NC=O.OCC1=C(Cl)C=CC1: barrier 68.9 kcal/mol, energy change 24.8 kcal/mol
→ NC(=O)[C@@H]1C[C@H]2CO[C@@]2(Cl)C1: barrier 73.2 kcal/mol, energy change 3.2 kcal/mol
→ N=C=O.OCC1CCC=C1Cl: barrier 87.0 kcal/mol, energy change 17.9 kcal/mol  (loss of isocyanic acid)
→ C=O.NC(=O)C1C=C(Cl)CC1: barrier 94.4 kcal/mol, energy change 20.6 kcal/mol  (loss of formaldehyde)

* * *

CC1NSSS1.Clc1cc[nH]c1
→ C/C=N/SSS.Clc1cc[nH]c1: barrier 41.4 kcal/mol, energy change 9.7 kcal/mol